Isomers by computed energy, kcal/mol (electronic energies, gas phase; best shapes found; machine-learned potential, ±0.6 kcal/mol)

CCC(S)(C=O)C(C)=N < C=C(N)C(S)(C=O)CC < CC[C@@]12S[C@]1(C)N[C@@H]2O < C=C1N[C@H](O)[C@@]1(S)CC
0.0, 4.8, 11.4, 12.8

CN1NC(N)P(C)S1 < CPSN(C)NC=N < CP[SH+]N(C)/N=C\[NH-]
0.0, 9.8, 67.7

N=C1CNC(O)C1 < N=C(CN)CC=O < N/C=C(/N)CC=O < N=C(/C=C/O)CN < [NH-]C1=CC(O)[NH2+]C1
0.0, 5.6, 7.0, 11.4, 39.6

C=C=C(C)/C(=C\C)C(N)=S < C#C/C(C)=C(/CC)C(N)=S < C#C[C@]1(C)SC(=N)[C@H]1CC < CCC1=C(N)SC=C=C1C < C=C=C(C)C1(CC)SC1=N
0.0, 1.8, 9.5, 13.3, 15.6